Computed reactions, easiest found (electronic energies, gas phase; ±0.6 kcal/mol)

Reactant: N/C=C(/CN)CC=C=S
Product: N=C[C@@]1(CN)C[C@H]1C=S
Reaction energy: 1 kcal/mol
Barrier: 43 kcal/mol

Reactant: N/C=C(/CN)CC=C=S
Product: N=CC1(CN)CCC1=S
Reaction energy: -2 kcal/mol
Barrier: 60 kcal/mol